Isomers by computed energy, kcal/mol (electronic energies, gas phase; best shapes found; from a machine-learned potential, ±0.7 kcal/mol)

CC[C@H]1[C@@H]2CC[C@@]1(Cl)[C@@H]2C  0.0
CC/C=C\C(C)=C(\Cl)CC  0.3
C/C=C(\Cl)C(/C=C/C)CC  0.9
CC[C@H]1C=C(C)[C@]1(Cl)CC  3.2

C/N=C(/C)C(C)C  0.0
C=C(NC)C(C)C  1.8
C=C([NH2+]C)[C-](C)C  63.9

B1CO[C@H]2ON[C@H]2N1  0.0
NO/C=C\NBC=O  5.8
NOC1C=NBCO1  17.4

C[C@H]1CO[C@](C)(C(=O)F)N1  0.0
C=C(NC(C)CO)C(=O)F  7.3
C[C@H](CO)/N=C1\C[C@]1(O)F  53.5
C[C@H](CO)/N=C1\C[C@@]1(O)F  53.9